Calculated reaction energies (electronic energies, gas phase; products apart; closed-shell steps only; from a machine-learned potential)

C=C/C=C\[O-]
1. C=[C-]/C=C\O; ΔE = 176 ± 1 kJ/mol  ([1,4] hydrogen shift)
2. C1=COC[CH-]1; ΔE = 205 ± 8 kJ/mol  (ring closure (ring of 5))
3. C=C/C=[C-]\O; ΔE = 172 ± 1 kJ/mol  ([1,2] hydrogen shift)
4. [CH-]=C/C=C\O; ΔE = 217 ± 1 kJ/mol  ([1,5] hydrogen shift)
5. [CH-]=COC=C; ΔE = 238 ± 1 kJ/mol  ([1,3] shift of a group)

CCC(C)(O)CC(C)C
1. C=C(CC)CC(C)C.O; ΔE = 60 ± 2 kJ/mol  (loss of water)
2. C/C=C(\C)CC(C)C.O; ΔE = 51 ± 2 kJ/mol  (loss of water)
3. C/C=C(/C)CC(C)C.O; ΔE = 51 ± 2 kJ/mol  (loss of water)
4. CC(C)C.CCC(C)=O; ΔE = 29 ± 2 kJ/mol

O=C1CC2=C(C2)NO1
1. C=C(C#[NH+])CC(=O)[O-]; ΔE = -118 ± 2 kJ/mol
2. C=C1CC1=N.O=C=O; ΔE = -231 ± 2 kJ/mol  (retro-[4+2] cycloaddition)

CC[C@H]1CC[C@@]1(N)F
1. CCC1CCC1=N.F; ΔE = 69 ± 2 kJ/mol  (loss of hydrogen fluoride)
2. CCC1CC=C1N.F; ΔE = 91 ± 2 kJ/mol  (loss of hydrogen fluoride)
3. CCCCCC(=N)F; ΔE = -33 ± 2 kJ/mol
4. CCC1CC=C1F.N; ΔE = 121 ± 2 kJ/mol  (loss of ammonia)
5. CCC1=C(F)CC1.N; ΔE = 113 ± 2 kJ/mol  (loss of ammonia)
6. CCC(CC)C(=N)F; ΔE = -38 ± 2 kJ/mol